Dissociation: 4 computed examples (gas phase, electronic energies; products in contact; machine-learned potential)

reaction energy, barrier in kJ/mol
- CC(O)(CS)OOS → CC([O-])(O)CS.O=[SH+]: 13 ± 9, 32 ± 9
- CNC(Br)C=C=O → CN/C=C/C#[O+].[Br-]: -9 ± 2, 51 ± 2
- CCOC(=S)CC(C)(N)Br → CCOC(=S)CC(C)=[NH2+].[Br-]: 30 ± 3, 80 ± 3
- C[C@]1(CCN)N[C@]1(N)Br → CC1(CCN)NC1=[NH2+].[Br-]: 53 ± 3, 94 ± 3